Calculated relative energies of isomers, kcal/mol (electronic energies, gas phase; best shapes found; ±0.7 kcal/mol)

C=C1[C@H](C)CBN1[C@H]([SiH3])Br < C=C1C(C)C[BH2-]/[N+]1=C(\[SiH3])Br < CC1=[N+]([C-]([SiH3])Br)BCC1C < BCC(C)C(=C)NC(=[SiH2])Br
0.0, 36.3, 41.4, 79.1

CC(Cl)CCC#N < CC(CCl)CC#N < N=C1CCC(Cl)C1
0.0, 1.3, 3.2